Computed reactions, easiest found (electronic energies, gas phase; relative to separate molecules; products apart, ions in contact; closed-shell steps only)

C[C@H]1N[C@@H](F)S1.O=C=C=CN=O
1. C[C@H]1N[C@@H](F)/C(=C/N=O)C(=O)S1; barrier 34 ± 2 kcal/mol, ΔE -60 ± 2 kcal/mol

---

C[C@](S)(N=O)N1CC[C@H](O)C1
1. C[C@]([S-])([NH+]=O)N1CC[C@H](O)C1; barrier 24 ± 1 kcal/mol, ΔE 11 ± 1 kcal/mol  ([1,3] hydrogen shift)
2. CC(S)(N=O)N1CC=CC1.O; barrier 71 ± 1 kcal/mol, ΔE 13 ± 1 kcal/mol  (loss of water)
3. CC(S)(N=O)N1C=CCC1.O; barrier 74 ± 1 kcal/mol, ΔE 9 ± 1 kcal/mol  (loss of water)
4. CN(CCC=O)C(C)(S)N=O; barrier 87 ± 1 kcal/mol, ΔE 12 ± 1 kcal/mol

---

BC1=NNS1.CC1CP1O
1. CC=P1(O)C[BH2-]C2=[S+]NN21; barrier 31 ± 1 kcal/mol, ΔE -15 ± 1 kcal/mol

---

CC(C)(Cl)/C(=C/C=S)CO
1. C=C(C)/C(=C/C=S)CO.Cl; barrier 46 ± 1 kcal/mol, ΔE 16 ± 1 kcal/mol  (loss of hydrogen chloride)
2. C=C(/C=C\SO)C(C)(C)Cl; barrier 53 ± 1 kcal/mol, ΔE 8 ± 1 kcal/mol  ([1,5] shift of a group)
3. CC(C)=C(/C=C/SCl)CO; barrier 53 ± 1 kcal/mol, ΔE 6 ± 1 kcal/mol  ([1,5] shift of a group)
4. CC(C)(Cl)C1(CC=S)CO1; barrier 68 ± 1 kcal/mol, ΔE 12 ± 1 kcal/mol

---

CCC(C)(N)NCO
1. C=O.CCC(C)(N)N; barrier 44 ± 1 kcal/mol, ΔE 20 ± 1 kcal/mol  (loss of formaldehyde)
2. CC/C(C)=N/CO.N; barrier 54 ± 1 kcal/mol, ΔE 14 ± 1 kcal/mol  (loss of ammonia)
3. C=NC(C)(N)CC.O; barrier 55 ± 1 kcal/mol, ΔE 14 ± 1 kcal/mol  (loss of water)
4. CC/C(C)=N\CO.N; barrier 62 ± 1 kcal/mol, ΔE 15 ± 1 kcal/mol  (loss of ammonia)
5. CCC(C)=N.NCO; barrier 67 ± 1 kcal/mol, ΔE 15 ± 1 kcal/mol
6. C=C(CC)NCO.N; barrier 71 ± 1 kcal/mol, ΔE 16 ± 1 kcal/mol  (loss of ammonia)
7. C=C(N)CC.NCO; barrier 73 ± 1 kcal/mol, ΔE 20 ± 1 kcal/mol
8. C.CC/C(N)=N\CO; barrier 90 ± 1 kcal/mol, ΔE 10 ± 1 kcal/mol  (loss of methane)

---

COCOC(=[NH2+])CS
1. COC[OH+]C(=N)CS; barrier 60 ± 1 kcal/mol, ΔE 43 ± 1 kcal/mol  ([1,3] hydrogen shift)
2. C=O.C=O.[NH2+]=CCS; barrier 60 ± 1 kcal/mol, ΔE 34 ± 1 kcal/mol
3. COCO.[NH2+]=C1CS1; barrier 61 ± 1 kcal/mol, ΔE 33 ± 1 kcal/mol
4. C=O.COC(=[NH2+])CS; barrier 70 ± 1 kcal/mol, ΔE 8 ± 1 kcal/mol  (loss of formaldehyde)
5. C=O.C[SH+]CC(N)=O; barrier 71 ± 1 kcal/mol, ΔE 6 ± 1 kcal/mol  (loss of formaldehyde)
6. C=O.C[NH2+]C(=O)CS; barrier 81 ± 1 kcal/mol, ΔE 15 ± 1 kcal/mol  (loss of formaldehyde)

---

O=C1OC(=O)C1=S.OC12C[BH-]3C1[S+]32
1. O=C1OC(=O)C12C[C@]1(O)S[C@@H]1BS2; barrier 12 ± 1 kcal/mol, ΔE -72 ± 1 kcal/mol

---

CCC(=S)C(O)CF
1. CC[C@]1(S)O[C@H]1CF; barrier 53 ± 1 kcal/mol, ΔE 16 ± 1 kcal/mol
2. C=C(O)C(=S)CC.F; barrier 61 ± 1 kcal/mol, ΔE 3 ± 1 kcal/mol  (loss of hydrogen fluoride)
3. C/C=C(\S)C(O)CF; barrier 68 ± 1 kcal/mol, ΔE 4 ± 1 kcal/mol  ([1,3] hydrogen shift)
4. CCC(=S)C(F)CO; barrier 73 ± 1 kcal/mol, ΔE 2 ± 1 kcal/mol
5. CCC(=S)/C=C/F.O; barrier 75 ± 1 kcal/mol, ΔE 12 ± 1 kcal/mol  (loss of water)
6. CCC(=S)/C=C\F.O; barrier 76 ± 1 kcal/mol, ΔE 12 ± 1 kcal/mol  (loss of water)
7. OC(CF)C1(S)CC1; barrier 78 ± 2 kcal/mol, ΔE 10 ± 1 kcal/mol
8. CC.O=CCF.[C-]#[S+]; barrier 92 ± 1 kcal/mol, ΔE 59 ± 1 kcal/mol
9. CC.FCC1OC1=S; barrier 94 ± 1 kcal/mol, ΔE 36 ± 1 kcal/mol  (loss of ethane)
10. CCC=S.O=CCF; barrier 96 ± 1 kcal/mol, ΔE 22 ± 1 kcal/mol
11. CCC(=S)C=O.CF; barrier 108 ± 1 kcal/mol, ΔE 18 ± 1 kcal/mol  (loss of fluoromethane)

---

C=C(Br)C#CS.CC1(N=N)SC1=O
1. CC(CC(Br)=C=C=[SH+])(N=N)C(=O)[S-]; barrier 29 ± 2 kcal/mol, ΔE 12 ± 2 kcal/mol

---

COC1(Cl)OCC=C2ON21
1. CO[C@]1(Cl)OC[C@H]2C(=O)N21; barrier 3 ± 2 kcal/mol, ΔE -57 ± 1 kcal/mol  ([1,3] shift of a group)
2. COC1(Cl)OCC=C=[N+]1[O-]; barrier 67 ± 1 kcal/mol, ΔE 13 ± 1 kcal/mol  (ring opening)

---

C[C@H](F)S[C@H]1SC1=O
1. CC(F)SC(=O)C=S; barrier 29 ± 1 kcal/mol, ΔE -4 ± 1 kcal/mol
2. CC(F)SC=S.[C-]#[O+]; barrier 30 ± 1 kcal/mol, ΔE -4 ± 1 kcal/mol  (retro-[2+1] cycloaddition)
3. CC(F)SC(S)=C=O; barrier 46 ± 1 kcal/mol, ΔE 0 ± 1 kcal/mol
4. CC(F)SC(=S)C=O; barrier 51 ± 1 kcal/mol, ΔE -6 ± 1 kcal/mol
5. O=C1C[C@H](F)S[C@H]1S; barrier 52 ± 1 kcal/mol, ΔE -19 ± 1 kcal/mol

---

CCC/C=N/C(C)CC
1. C/C=N/CCCC.C=C; barrier 59 ± 1 kcal/mol, ΔE 28 ± 1 kcal/mol  (loss of ethylene)
2. CC/C=C/NC(C)CC; barrier 70 ± 1 kcal/mol, ΔE 5 ± 1 kcal/mol  ([1,3] hydrogen shift)
3. CCCC.CCCC#N; barrier 79 ± 2 kcal/mol, ΔE 1 ± 1 kcal/mol